Computed reactant, transition state and product (gas phase, no zero-point energy; ±1.8 kJ/mol)

NCN1NC1N → NC[N-]NC=[NH2+] (ring opening)

Start (Å)
N 2.26 0.76 -0.57
C 0.86 1.01 -0.44
N 0.05 -0.22 -0.38
N 0.12 -0.75 1.03
C -1.08 -0.16 0.50
N -2.21 -0.98 0.23
H 2.58 0.24 0.24
H 2.44 0.19 -1.38
H 0.51 1.57 -1.31
H 0.69 1.61 0.46
H 0.04 -1.76 0.92
H -1.34 0.79 0.94
H -3.00 -0.43 -0.06
H -1.99 -1.63 -0.52

Saddle point (Å), 147 kJ/mol above the start
N 2.41 0.64 -0.41
C 1.10 1.24 -0.66
N 0.01 0.31 -0.86
N -0.09 -0.49 0.35
C -1.38 -0.27 0.61
N -2.31 -1.24 0.63
H 2.39 0.17 0.49
H 2.59 -0.06 -1.11
H 1.16 1.82 -1.59
H 0.91 1.94 0.15
H 0.24 -1.44 0.31
H -1.69 0.74 0.83
H -3.28 -1.00 0.75
H -2.12 -2.11 0.16

Product (Å), 63 kJ/mol from the start
N 2.30 0.25 -0.24
C 1.38 1.36 -0.43
N -0.00 1.06 -0.79
N -0.49 0.09 -0.07
C -1.73 -0.33 -0.01
N -1.95 -1.52 0.74
H 2.24 -0.19 0.67
H 2.22 -0.44 -0.97
H 1.75 1.98 -1.24
H 1.42 1.96 0.48
H 0.16 -0.48 0.49
H -2.48 0.20 -0.57
H -2.66 -1.40 1.45
H -2.23 -2.30 0.16

Changing bonds at start, saddle and product (Å; atoms numbered as listed): N3-C5 1.43, 2.10, 2.36


O=C(CO)C[SiH3] → C=C(CO)O[SiH3] ([1,3] shift of a group)

Start (Å)
C -1.20 0.59 1.05
O -1.14 1.55 2.05
C -0.17 0.83 -0.02
O 0.54 1.82 0.04
C -0.04 -0.18 -1.11
Si 1.41 -1.34 -0.77
H -2.19 0.58 0.57
H -1.04 -0.41 1.47
H -0.46 2.18 1.76
H -0.95 -0.78 -1.20
H 0.15 0.32 -2.05
H 1.22 -1.98 0.55
H 1.44 -2.38 -1.82
H 2.67 -0.58 -0.78

Saddle point (Å), 135 kJ/mol above the start
C -1.43 0.82 0.84
O -0.91 1.42 2.00
C -0.37 0.34 -0.10
O 0.81 0.85 0.01
C -0.46 -0.68 -1.04
Si 1.67 -0.77 -0.52
H -2.05 1.52 0.27
H -2.07 -0.02 1.11
H -0.03 1.73 1.78
H -1.26 -1.40 -1.04
H -0.08 -0.41 -2.02
H 1.76 -1.27 0.85
H 1.82 -1.95 -1.41
H 2.84 0.04 -0.97

Product (Å), -27 kJ/mol from the start
C -1.43 1.01 0.55
O -1.03 1.37 1.86
C -0.51 -0.00 -0.05
O 0.78 0.45 -0.03
C -0.90 -1.17 -0.56
Si 2.08 -0.39 -0.59
H -1.46 1.89 -0.10
H -2.44 0.60 0.63
H -0.11 1.63 1.81
H -1.94 -1.45 -0.51
H -0.21 -1.86 -1.02
H 2.21 -1.68 0.12
H 1.94 -0.65 -2.04
H 3.24 0.47 -0.33

Changing bonds at start, saddle and product (Å; atoms numbered as listed): C5-Si6 1.89, 2.20, 3.08; O4-Si6 3.38, 1.90, 1.65


CC1=NCOC12OCCC2=O → C=N[C@@]1(C)O[C@@]12OCCC2=O ([1,3] shift of a group)

Start (Å)
C 0.43 -0.15 2.38
C 0.56 -0.84 1.08
N 1.08 -1.99 0.90
C 1.01 -2.30 -0.50
O 0.45 -1.17 -1.18
C 0.02 -0.26 -0.21
O -1.37 -0.13 -0.14
C -1.77 0.79 -1.18
C -0.70 1.87 -1.18
C 0.50 1.15 -0.60
O 1.61 1.57 -0.44
H 0.96 0.80 2.35
H 0.84 -0.76 3.18
H -0.62 0.07 2.58
H 0.38 -3.18 -0.65
H 2.00 -2.49 -0.90
H -2.76 1.15 -0.92
H -1.81 0.26 -2.13
H -0.95 2.69 -0.51
H -0.47 2.28 -2.16

Saddle point (Å), 226 kJ/mol above the start
C 1.22 -0.08 2.07
C 0.50 -0.79 0.99
N 0.32 -2.06 1.00
C 0.49 -2.98 0.14
O 0.72 -0.68 -1.26
C 0.04 -0.10 -0.32
O -1.39 -0.20 -0.39
C -1.78 0.73 -1.40
C -0.96 1.98 -1.12
C 0.24 1.44 -0.37
O 1.17 2.07 0.06
H 2.03 0.49 1.61
H 1.59 -0.78 2.81
H 0.56 0.65 2.53
H -0.11 -3.88 0.20
H 1.25 -2.84 -0.62
H -2.85 0.88 -1.31
H -1.55 0.32 -2.39
H -1.48 2.67 -0.45
H -0.64 2.53 -2.00

Product (Å), 122 kJ/mol from the start
C 1.62 -0.26 1.83
C 0.64 -0.77 0.81
N -0.08 -1.91 1.26
C -0.15 -2.91 0.49
O 1.10 -0.73 -0.57
C 0.00 0.09 -0.19
O -1.24 -0.23 -0.68
C -1.61 0.76 -1.65
C -1.05 2.07 -1.11
C 0.19 1.59 -0.37
O 1.14 2.24 -0.03
H 2.12 0.64 1.47
H 2.36 -1.04 2.02
H 1.10 -0.04 2.76
H -0.70 -3.78 0.84
H 0.31 -2.93 -0.49
H -2.69 0.74 -1.74
H -1.16 0.50 -2.62
H -1.73 2.51 -0.39
H -0.79 2.81 -1.86

Bond lengths, start to saddle to product (Å; atoms in order): C4-O5 1.44, 2.70, 2.73; C2-O5 2.29, 2.26, 1.45